Computed reactions, easiest found (electronic energies, gas phase; closed-shell steps only)

Reactions of CC[C@@H]1N[C@@H]1NN

| product | reaction energy (kcal/mol) | barrier (kcal/mol) | kind |
|---|---|---|---|
| CCC(N)/C=N/N | -20 ± 1 | 52 ± 2 |  |
| CCC/N=C/NN | -20 ± 1 | 68 ± 1 |  |